Hydrogen shift, calculated (electronic energies, gas phase; closed-shell steps only; ±0.6 kcal/mol)

(reaction energy, barrier; kcal/mol)
OS[C@]12C[C@H]1NN2>>OS[C@]12[CH-][C@H]1[NH2+]N2  60  70
C=C1CC(=N)N=CN1>>C=C1C=C([NH-])NC=[NH+]1  24  83
CC1=CCC(C)S1>>CC1=C[CH-]C(C)[SH+]1  60  66
CC1=C[SiH](C)NO[SiH2]1>>CC1=C[SiH](C)[NH2+]O[SiH-]1  46  57
[OH+]=C1CC[C@H](F)[C@]12[BH2-]S2>>O[C@H]1CC[C@H](F)[C@]12BS2  -5  30
CC1=CNCCC1=N>>CC1=C[NH2+]CC=C1[NH-]  59  70
C=CCC1OCCC1=S>>C=CCC1[OH+]CC=C1[S-]  48  65
C=CN(O)[C@H]1CO[C@H]1C>>C=CN(O)[C-]1C[OH+]C1C  81  86
C1=C[C@H]2C[C@@H]1CN2>>[C-]1=C[C@H]2C[NH2+][C@@H]1C2  65  78
C=C1CCCN1>>C=C1[CH-]CC[NH2+]1  57  82
CCC1=NOCN1CC>>CCC1[N-]OC=[N+]1CC  40  72
CCC1=NOCN1CC>>CCC1=[N+](CC)[CH-]ON1  55  73